Isomers, calculated energies in kcal/mol (gas phase, electronic energies; best shapes found; from a machine-learned potential, ±0.5 kcal/mol)

| isomer | energy |
|---|---|
| CC1CCOC1=S | 0.0 |
| CC1=C(S)OCC1 | 13.2 |
| CC(=C=S)CCO | 27.6 |
| C[C@@]1(C=S)C[C@@H]1O | 29.5 |